Loss of carbon monoxide, calculated (electronic energies, gas phase; products apart; closed-shell steps only; ±0.7 kcal/mol)

reaction energy, barrier in kcal/mol
C[C@@H]1N=C[C@]1(F)C(=O)F → CC1N=CC1(F)F.[C-]#[O+]: +7.2, 86.3
CCC1=NCC(=O)C(=O)O1 → CCC1=NCC(=O)O1.[C-]#[O+]: -9.0, 43.0
CC(O)(O)PC(=O)Br → CC(O)(O)PBr.[C-]#[O+]: -6.6, 34.8
C[C@@H]1CCO[C@]1(C)C(=O)F → C[C@@H]1CCO[C@]1(C)F.[C-]#[O+]: +6.2, 66.8
CCB1OCCSSC1=O → CCB1OCCSS1.[C-]#[O+]: -5.7, 15.8